Calculated reactions (gas phase, electronic energies; relative to separate molecules; closed-shell steps only; from a machine-learned potential)

O=C=C(CO)/N=C\Br

| product | barrier (kcal/mol) | kind |
|---|---|---|
| Br.O=C=C1COC=N1 | 38.0 ± 0.6 | loss of hydrogen bromide |
| Br.[C-]#[N+]C(=C=O)CO | 39.0 ± 0.6 | loss of hydrogen bromide |
| O=C1C(CO)=NC1Br | 42.2 ± 0.6 | ring closure (ring of 4) |
| C=O.OC#C/N=C\Br | 54.5 ± 0.6 | loss of formaldehyde |
| C=C(/N=C\O)C(=O)Br | 60.9 ± 0.6 |  |
| O=C1OCC1/N=C\Br | 63.4 ± 0.6 |  |
| C=O.O=C=C/N=C\Br | 68.5 ± 0.6 | loss of formaldehyde |
| OC1=C(/N=C\Br)CO1 | 69.2 ± 0.6 |  |
| O=C=C1COC(Br)N1 | 69.6 ± 0.6 |  |
| O=CC1=NC(Br)OC1 | 90.6 ± 0.6 |  |

* * *

NSNC1=CC1

| product | barrier (kcal/mol) | kind |
|---|---|---|
| N=C1CC1.N=S | 35.4 ± 0.4 |  |
| [NH-]C1=CC1.[NH2+]=S | 45.5 ± 2.0 | dissociation |
| N.S=NC1=CC1 | 50.2 ± 0.4 | loss of ammonia |
| CC=C=NSN | 73.8 ± 0.6 |  |

* * *

CC(=N)/C=C/F

| product | barrier (kcal/mol) | kind |
|---|---|---|
| CC(N)=C=CF | 64.1 ± 0.4 | [1,3] hydrogen shift |
| N=C1CC1CF | 78.5 ± 2.0 |  |
| C#CC(C)=N.F | 80.6 ± 0.4 | loss of hydrogen fluoride |
| C.N#C/C=C/F | 103.2 ± 0.4 | loss of methane |

* * *

O=C(F)C(=O)C#CC1CC1

| product | barrier (kcal/mol) | kind |
|---|---|---|
| O=C(F)C#CC1CC1.[C-]#[O+] | 48.5 ± 0.7 | loss of carbon monoxide |
| O=C(F)C1=C=C=CCCO1 | 66.1 ± 2.1 | [1,5] shift of a group |
| O=C(F)C(O)=C=C=C1CC1 | 69.4 ± 0.7 | [1,5] hydrogen shift |
| O=C(F)C(O)=C=C1[C@H]2C[C@@H]12 | 70.9 ± 0.7 |  |

* * *

CC(S)(Cl)N=O.SNNC#CCl

| product | barrier (kcal/mol) | kind |
|---|---|---|
| CC(S)(Cl)N([O-])C(Cl)=C=[NH+]NS | 16.1 ± 0.9 | addition |
| CC(S)(Cl)NOC(Cl)=C=NNS | 22.1 ± 0.9 | addition |

* * *

CCCC(CO)SCC(=N)N

| product | barrier (kcal/mol) | kind |
|---|---|---|
| C=C(CCC)SCC(=N)N.O | 72.9 ± 0.8 | loss of water |
| CCC[C@@H]1SCC(N)(N)[C@H]1O | 80.6 ± 2.1 |  |
| CCCC(CO)SC.N=C=N | 97.0 ± 0.8 |  |
| C=C.CC(CO)SCC(=N)N | 98.2 ± 2.1 | loss of ethylene |

* * *

CC(O)C(=S)Br.N=C=C1CO1

| product | barrier (kcal/mol) | kind |
|---|---|---|
| C/C(O)=C(\Br)SC(=N)C1CO1 | 21.5 ± 0.8 | addition |
| C/C(O)=C(\Br)SC1(C=N)CO1 | 30.7 ± 0.8 | addition |

* * *

CC[C@@]1(C)C(=N)[C@]1(C)Br

| product | barrier (kcal/mol) | kind |
|---|---|---|
| CC/C(C)=C(\C)C(=N)Br | 30.6 ± 0.6 |  |
| Br.C=C1C(=N)C1(C)CC | 59.8 ± 0.6 | loss of hydrogen bromide |
| CC[C@@](C)(C#N)[C@@H](C)Br | 75.1 ± 0.7 |  |